Calculated reactions, lowest barriers found (electronic energies, gas phase; products apart, ions in contact; ±0.7 kcal/mol)

Reactions of C/C=C1/CCC(=O)SC1O
→ C/C=C(\C=O)CCC(O)=S: activation energy 31.9 kcal/mol, ΔE = +7.5 kcal/mol
→ C/C=C(\C=O)CCC(=O)S: activation energy 44.8 kcal/mol, ΔE = +3.5 kcal/mol
→ C=C/C(=C/O)CCC(=O)S: activation energy 51.5 kcal/mol, ΔE = +13.0 kcal/mol
→ C=C1O[C@@H](C)C(=C)[C@H](O)S1: activation energy 59.7 kcal/mol, ΔE = +25.2 kcal/mol  ([3,3] sigmatropic shift)
→ C/C=C(/CC=C=O)C(O)S: activation energy 68.9 kcal/mol, ΔE = +30.1 kcal/mol
→ C/C=C1/CC=C(O)SC1O: activation energy 70.6 kcal/mol, ΔE = +15.5 kcal/mol  ([1,3] hydrogen shift)
→ CC[C@@]12CCC(=O)S[C@@H]1O2: activation energy 70.9 kcal/mol, ΔE = +6.4 kcal/mol

Reactions of CCCCC(N)(Br)CC
→ CCCCC(=[NH2+])CC.[Br-]: activation energy 16.2 kcal/mol, ΔE = +6.2 kcal/mol  (dissociation)
→ Br.C/C=C(/N)CCCC: activation energy 22.8 kcal/mol, ΔE = +23.9 kcal/mol  (loss of hydrogen bromide)
→ CC.CCCCC(=N)Br: activation energy 106.4 kcal/mol, ΔE = +19.4 kcal/mol  (loss of ethane)

Reactions of B[C@@H](C)[C@@](C)(C=S)CCC
→ BC=C.CCC/C(C)=C/S: activation energy 36.3 kcal/mol, ΔE = +18.1 kcal/mol
→ BCC.C=C(C=S)CCC: activation energy 86.0 kcal/mol, ΔE = +17.8 kcal/mol